Computed activation energies (electronic energies, gas phase; relative to separate molecules; closed-shell steps only)

Reactant: C=C1C2=NC2CN1C
Product: C=C1[C]N=CCN1C
Barrier: 127 ± 9 kJ/mol

Reactant: C=C1C2=NC2CN1C
Product: CN1CC2C3=C1CN32
Barrier: 319 ± 2 kJ/mol

Reactant: C=C1C2=NC2CN1C
Product: [C-]#[N+]C1=C(C)N(C)C1
Barrier: 435 ± 2 kJ/mol

Reactant: CC1=C(N)OCCO1
Product: CC1OCCOC1=N
Barrier: 274 ± 2 kJ/mol

Reactant: CC1=C(N)OCCO1
Product: C=C1OCCOC1=N.[H][H]
Barrier: 277 ± 2 kJ/mol

Reactant: CC1=C(N)OCCO1
Product: CC(=C=N)OCCO
Barrier: 287 ± 2 kJ/mol

Reactant: C=NC(F)Br
Product: F/C=N/CBr
Barrier: 141 ± 2 kJ/mol

Reactant: C=NC(F)Br
Product: FC/N=C\Br
Barrier: 267 ± 2 kJ/mol

Reactant: CCC(C)C1=[O+][BH2-]C(C)=N1
Product: CC[C@@H](C)C1=N[C@@H](C)BO1
Barrier: 25 ± 3 kJ/mol

Reactant: CCC(C)C1=[O+][BH2-]C(C)=N1
Product: CC[C@@H](C)C1=N[C@H](C)BO1
Barrier: 25 ± 3 kJ/mol

Reactant: CCC(C)C1=[O+][BH2-]C(C)=N1
Product: C/C=C1\N=C(C)[BH2-][OH+]1.C=C
Barrier: 281 ± 3 kJ/mol

Reactant: C/C=C\C(C)Br.C[Si]1(C)CC1
Product: C/C=C(\C(C)Br)[Si](C)(C)CC
Barrier: 240 ± 3 kJ/mol

Reactant: C/C=C\C(C)Br.C[Si]1(C)CC1
Product: C.C/C(=C\C(C)Br)[Si]1(C)CC1
Barrier: 341 ± 3 kJ/mol

Reactant: C/C=C\C(C)Br.C[Si]1(C)CC1
Product: CC[C@H]([C@H](C)Br)[C@@H]1C[Si]1(C)C
Barrier: 353 ± 3 kJ/mol

Reactant: CPC1(C#N)CCCO1
Product: C/P=C(\C#N)CCCO
Barrier: 219 ± 3 kJ/mol

Reactant: CPC1(C#N)CCCO1
Product: CPC(=C=N)CCC=O
Barrier: 304 ± 3 kJ/mol

Reactant: CPC1(C#N)CCCO1
Product: CP[C@@]12[C]N[C@@H](CC1)O2
Barrier: 346 ± 3 kJ/mol

Reactant: CPC1(C#N)CCCO1
Product: C=CCC(O)(C#N)PC
Barrier: 347 ± 3 kJ/mol

Reactant: CPC1(C#N)CCCO1
Product: CP1C(=N)C12CCCO2
Barrier: 349 ± 9 kJ/mol

Reactant: CPC1(C#N)CCCO1
Product: CCCO/C(C#N)=P/C
Barrier: 381 ± 3 kJ/mol